Isomers by computed energy, kcal/mol (electronic energies, gas phase; best shapes found; machine-learned potential, ±0.6 kcal/mol)

| isomer | energy |
|---|---|
| O=C1C=COCN1O | 0.0 |
| O=C1CC2OCN1O2 | 4.8 |
| O=CCC1OC=NO1 | 7.3 |
| OC1=CC2OCN1O2 | 28.9 |